Calculated reactions, lowest barriers found (gas phase, no zero-point energy; reactants and products apart; closed-shell steps only; from a machine-learned potential)

product, barrier, reaction energy (kJ/mol)

# C=C=CNN(C)[SiH3]
C=CC=N.C=N[SiH3]	157 ± 2	-89 ± 2
C=C/C=N/N(C)[SiH3]	204 ± 2	-121 ± 2
C=CC=N.CN=[SiH2]	213 ± 2	-9 ± 2
C=C=CN[SiH2]NC	224 ± 3	-219 ± 2
C=C=[C-]N[NH+](C)[SiH3]	260 ± 2	+254 ± 2
C#CC=N.CN[SiH3]	262 ± 2	-22 ± 2
# CC(C)(N)[C@@]1(S)CC[C@@H](S)C1
CC(C)(N)C1(S)CC=CC1.S	294 ± 3	+84 ± 3
CC(C)N.S=C1CCC(S)C1	295 ± 3	+78 ± 3
CC(S)CCC(=S)C(C)(C)N	298 ± 3	+40 ± 3
C=C(C)[C@@]1(S)CC[C@@H](S)C1.N	305 ± 3	+65 ± 3
CCC(S)CC(=S)C(C)(C)N	309 ± 3	+42 ± 3
CCC(S)(CC=S)C(C)(C)N	317 ± 3	+72 ± 3
CC(C)(N)C(C)(S)CCC=S	321 ± 3	+73 ± 3
C.CC(=N)[C@@]1(S)CC[C@@H](S)C1	363 ± 9	+55 ± 3
# C/N=C(\C)N=N.CCC(C)(C)N
CN/C(C)=N\NCCC(C)(C)N	182 ± 4	-104 ± 4
# CCC/C(O)=C/ONN
CCCC(O)C=O.N=N	87 ± 3	-64 ± 3
CCC/C(O)=C/N.N=O	292 ± 3	+39 ± 3
# CC(C)(/N=C/O)C(N)=O
CC(C)(NC=O)C(N)=O	156 ± 3	-50 ± 3
CC(C)(/N=C/O)C(=N)O	201 ± 3	+54 ± 3
CC1(C)NC(O)OC1=N	202 ± 3	+40 ± 3
CC(C)/N=C/O.N=C=O	381 ± 3	+73 ± 3
# C=C(NC(C)C)OC
C=CC.COC(C)=N	226 ± 2	+33 ± 2
CO/C(C)=N\C(C)C	233 ± 2	-29 ± 2
C=C=NC(C)C.CO	250 ± 2	+106 ± 2
CCC(=O)NC(C)C	279 ± 2	-147 ± 2
C=C(N)OC.C=CC	333 ± 2	+85 ± 2